Computed reactions and their energies (gas phase, electronic energies; reactants and products apart)

CBC.FCCc1ccccc1

| product | reaction energy (eV) | kind |
|---|---|---|
| CB(C)[C@@H]1C=CC=C[C@H]1CCF | 0.13 ± 0.04 | addition |
| CBF.CCCc1ccccc1 | -1.91 ± 0.04 |  |
| CB(C)F.CCc1ccccc1 | -2.45 ± 0.04 |  |


C/C(=C/N)C(=O)/C(N)=C/N

| product | reaction energy (eV) | kind |
|---|---|---|
| C/C(C=N)=C(O)\C(N)=C\N | 0.40 ± 0.03 | [1,5] hydrogen shift |


Br.CF

| product | reaction energy (eV) | kind |
|---|---|---|
| CBr.F | -0.43 ± 0.01 |  |
| FCBr.[H][H] | 0.74 ± 0.01 |  |